Calculated relative energies of isomers, kcal/mol (gas phase, electronic energies; best shapes found; from a machine-learned potential, ±0.6 kcal/mol)

OC[C@H]1SN=C[C@@H]1O < O[C@H]1[C@H]2NS[C@@H]1CO2 < OC[C@H]1SN[C@@H]2O[C@H]12 < O=C/C=N\SCCO < O/C=C/C(O)/C=N\S < OCC1[SH+][N-]C=C1O
0.0, 3.4, 20.2, 20.9, 21.9, 44.7

---

O=C1C2=C1OSN=C2 < O=C1SO/C1=C1C=N/1 < O=C=C1OSC2N=C12 < O=C=C1OSN2C=C12
0.0, 2.4, 18.8, 50.7